Computed reactions, easiest found (gas phase, no zero-point energy; products apart; closed-shell steps only; from a machine-learned potential, ±2 kJ/mol)

N=C(S)/C=C1/CCN1

| product | barrier (kJ/mol) | reaction energy (kJ/mol) |
|---|---|---|
| N#C/C=C1/CCN1.S | 230 | 35 |